Calculated barriers (gas phase, no zero-point energy; relative to separate molecules; closed-shell steps only; from a machine-learned potential)

Reactant: C[C@H]1CNC[C@H](C)ON1
Product: CC(=N)CNCC(C)O
Barrier: 267 ± 3 kJ/mol

---

Reactant: NC1=CCCN1S
Product: NC12CCCN1S2
Barrier: 165 ± 2 kJ/mol

Reactant: NC1=CCCN1S
Product: NC1=NCCC1S
Barrier: 179 ± 9 kJ/mol

Reactant: NC1=CCCN1S
Product: NC1=CCC[NH+]1[S-]
Barrier: 264 ± 2 kJ/mol

Reactant: NC1=CCCN1S
Product: N=C1CCCN1S
Barrier: 270 ± 2 kJ/mol

Reactant: NC1=CCCN1S
Product: NC1=[N+](S)[CH-]CC1
Barrier: 277 ± 2 kJ/mol

---

Reactant: C/C=N\C(O)Cl.O=C(Cl)CCCl
Product: C/C=[NH+]\C(O)Cl.[O-]/C(Cl)=C\CCl
Barrier: 110 ± 4 kJ/mol

Reactant: C/C=N\C(O)Cl.O=C(Cl)CCCl
Product: C[C@H](/N=C(/O)Cl)O[C@H](Cl)CCCl
Barrier: 182 ± 4 kJ/mol

Reactant: C/C=N\C(O)Cl.O=C(Cl)CCCl
Product: C/C=N\[C@H](Cl)O[C@](O)(Cl)CCCl
Barrier: 193 ± 4 kJ/mol

---

Reactant: BC(C=N)(CC)CPN
Product: [BH3-]C1(CC)C=[NH+]P(N)C1
Barrier: 81 ± 3 kJ/mol

Reactant: BC(C=N)(CC)CPN
Product: B/C(=C/N)CPN.C=C
Barrier: 217 ± 3 kJ/mol

---

Reactant: C#CNOC=O.CC1(CO)CO1
Product: C#CNO[C@H](O)OC[C@@]1(C)CO1
Barrier: 159 ± 4 kJ/mol

Reactant: C#CNOC=O.CC1(CO)CO1
Product: C=C(CC1(CO)CO1)NOC=O
Barrier: 299 ± 9 kJ/mol

---

Reactant: CSCSSCCl
Product: CSCSCSCl
Barrier: 192 ± 2 kJ/mol

Reactant: CSCSSCCl
Product: C=S.CSCSCl
Barrier: 278 ± 9 kJ/mol

Reactant: CSCSSCCl
Product: CSC=S.SCCl
Barrier: 291 ± 2 kJ/mol

Reactant: CSCSSCCl
Product: CSCS.S=CCl
Barrier: 298 ± 2 kJ/mol

Reactant: CSCSSCCl
Product: C=S.CSSCCl
Barrier: 307 ± 9 kJ/mol

---

Reactant: CNON(N)CF
Product: CN[O-].[NH2+]=NCF
Barrier: 86 ± 9 kJ/mol

Reactant: CNON(N)CF
Product: C=[NH2+].NN([O-])CF
Barrier: 310 ± 2 kJ/mol

---

Reactant: C=C1NC1(C)C.NNC=C=O
Product: CC1(C)N=C1CC(=O)CNN
Barrier: 70 ± 3 kJ/mol

---

Reactant: OCCCSSCC1CCC1
Product: C=CCSSCC1CCC1.O
Barrier: 299 ± 3 kJ/mol

---

Reactant: C=CCSSCC(F)(F)F
Product: C=CC=S.FC(F)(F)CS
Barrier: 290 ± 9 kJ/mol

Reactant: C=CCSSCC(F)(F)F
Product: C=CCSSC=C(F)F.F
Barrier: 318 ± 3 kJ/mol

Reactant: C=CCSSCC(F)(F)F
Product: C/C=C/SSCC(F)(F)F
Barrier: 335 ± 3 kJ/mol

Reactant: C=CCSSCC(F)(F)F
Product: C[C@H]1CSS[C@@H]1C(F)(F)F
Barrier: 375 ± 3 kJ/mol

Reactant: C=CCSSCC(F)(F)F
Product: C[C@H]1CSS[C@H]1C(F)(F)F
Barrier: 380 ± 3 kJ/mol

---

Reactant: O=C1OC=NC1Cl
Product: O=C/N=C\C(=O)Cl
Barrier: 148 ± 2 kJ/mol

Reactant: O=C1OC=NC1Cl
Product: O=C1C=NC(Cl)O1
Barrier: 206 ± 2 kJ/mol

Reactant: O=C1OC=NC1Cl
Product: O=C/N=C(/Cl)C=O
Barrier: 250 ± 2 kJ/mol

Reactant: O=C1OC=NC1Cl
Product: [O-]c1oc[nH+]c1Cl
Barrier: 276 ± 2 kJ/mol

---

Reactant: C=C(Cl)C[Si-]=[NH2+]
Product: C=C=C.[NH2+]=[Si-]Cl
Barrier: 118 ± 2 kJ/mol

Reactant: C=C(Cl)C[Si-]=[NH2+]
Product: C=C(C)Cl.[NH+]#[Si-]
Barrier: 267 ± 2 kJ/mol